Isomers by computed energy, kcal/mol (gas phase, electronic energies; best shapes found; machine-learned potential)

| isomer | energy |
|---|---|
| C=C(CO)C(N)=S | 0.0 |
| C=C(CO)C(=N)S | 11.0 ± 0.5 |
| C[C@@]12CO[C@]1(N)S2 | 25.6 ± 0.5 |
| C=C1COC1(N)S | 25.8 ± 0.5 |
| C=C1COC1([NH3+])[S-] | 47.7 ± 0.5 |

| isomer | energy |
|---|---|
| C=NCN[SiH3] | 0.0 |
| NC/N=C/[SiH3] | 14.3 ± 0.3 |
| [CH2-][N+](=[SiH2])CN | 30.8 ± 0.3 |
| [SiH3]CN1CN1 | 43.4 ± 0.3 |
| [CH2-]/[NH+]=N/C[SiH3] | 51.1 ± 0.3 |

| isomer | energy |
|---|---|
| C[SiH2][C@@H]1C=N[C@H](O)O1 | 0.0 |
| C[SiH2]C(O)/C=N\C=O | 6.0 ± 0.6 |
| C[SiH2]/C=C/N(O)C=O | 25.9 ± 0.6 |
| C[SiH2]CC1ON1C=O | 46.0 ± 0.6 |
| C/[SiH]=C/C=[N+](/[O-])CO | 61.5 ± 0.6 |

| isomer | energy |
|---|---|
| Cc1ccc(O)s1 | 0.0 |
| CC1(O)C=CC1=S | 34.6 ± 0.5 |
| CC1(C(O)=S)C=C1 | 49.5 ± 0.5 |
| C[C@@]12C=C[C@]1(O)S2 | 53.3 ± 0.5 |

| isomer | energy |
|---|---|
| CCC(=N)C(CC)CC(C)=N | 0.0 |
| CCC(=N)[C@@H](CC)[C@@H]1N[C@H]1C | 18.6 ± 0.8 |
| CC/C(N)=C(\CC)[C@@H]1N[C@H]1C | 19.9 ± 0.8 |

| isomer | energy |
|---|---|
| C/N=C1\CCCC(C)(S)CC1 | 0.0 |
| CNC1=CCC(C)(S)CCC1 | 0.7 ± 0.8 |
| CCC/C(=C\C=C(\C)S)NC | 12.4 ± 0.8 |
| CCC/C(=C\CC(C)=S)NC | 15.4 ± 0.8 |
| C=C(/C=C\C(C)(S)CC)NC | 21.1 ± 0.8 |
| C=CC(CC/C=C(/C)S)NC | 27.1 ± 0.8 |